Computed reactions and their energies (gas phase, electronic energies; relative to separate molecules; products apart, ions in contact; closed-shell steps only; ±0.6 kcal/mol)

Reactant: CN1CCN=C(S)C1
Product: CN1CCNC(=S)C1
Reaction energy: -10 kcal/mol

Reactant: CN1CCN=C(S)C1
Product: C=NC.C=NC(=C)S
Reaction energy: 41 kcal/mol

Reactant: CN1CCN=C(S)C1
Product: C[NH+]1CC=N[C-](S)C1
Reaction energy: 54 kcal/mol

Reactant: CN1CCN=C(S)C1
Product: CN(C)CCN=C=S
Reaction energy: 2 kcal/mol

Reactant: N#C/C=C\O.O=C(O)c1conn1
Product: O=C(O)C1=NN2OC1N=C2/C=C\O
Reaction energy: 26 kcal/mol

Reactant: N#C/C=C\O.O=C(O)c1conn1
Product: N#C[C@@H]1[C@H](O)[C@@H]2ON1N=C2C(=O)O
Reaction energy: 18 kcal/mol

Reactant: N#C/C=C\O.O=C(O)c1conn1
Product: N#C[C@@H](C=O)[C@@]1(C(=O)O)CON=N1
Reaction energy: -2 kcal/mol

Reactant: N#C/C=C\O.O=C(O)c1conn1
Product: O=C(O)[C@@H]1N=NO[C@H]1N=C=C=CO
Reaction energy: 37 kcal/mol

Reactant: O=C1OC([O-])=CC1F
Product: O=C1C=CC([O-])(F)O1
Reaction energy: -1 kcal/mol

Reactant: O=C1OC([O-])=CC1F
Product: O=C1C=CC(=O)O1.[F-]
Reaction energy: 6 kcal/mol

Reactant: C[C@@H]1C=CN[C@H](O)O1
Product: C/C=C/C=N.O=CO
Reaction energy: 8 kcal/mol

Reactant: C[C@@H]1C=CN[C@H](O)O1
Product: CC(CC=N)OC=O
Reaction energy: -5 kcal/mol

Reactant: C[C@@H]1C=CN[C@H](O)O1
Product: CC(/C=C\N)OC=O
Reaction energy: -7 kcal/mol

Reactant: C[C@@H]1C=CN[C@H](O)O1
Product: CC(O)/C=C\N=C\O
Reaction energy: 6 kcal/mol

Reactant: CC(C)CC(C)N=N
Product: CC(CC(C)C)=[N+]=[N-].[H][H]
Reaction energy: 31 kcal/mol

Reactant: CC(C)CC(C)N=N
Product: C/C=N/N.C=C(C)C
Reaction energy: 18 kcal/mol

Reactant: CC(C)CC(C)N=N
Product: C/C=N\N.C=C(C)C
Reaction energy: 19 kcal/mol

Reactant: CC(C)CC(C)N=N
Product: C.CC(C)CC=[N+]=[N-]
Reaction energy: 16 kcal/mol

Reactant: CC(C)CC(C)N=N
Product: CC(C)C.CC=[N+]=[N-]
Reaction energy: 19 kcal/mol

Reactant: ClN[C@@H]1[C@@H]2CN[C@H]1OC2
Product: Cl.N=CC1CN=COC1
Reaction energy: -13 kcal/mol

Reactant: ClN[C@@H]1[C@@H]2CN[C@H]1OC2
Product: OC[C@H]1CN=C[C@@H]1NCl
Reaction energy: 1 kcal/mol

Reactant: ClN[C@@H]1[C@@H]2CN[C@H]1OC2
Product: Cl.N=C1[C@@H]2CN[C@H]1OC2
Reaction energy: -7 kcal/mol

Reactant: ClN[C@@H]1[C@@H]2CN[C@H]1OC2
Product: NC[C@@H]1CO[C][C@@H]1NCl
Reaction energy: 51 kcal/mol

Reactant: ClN[C@@H]1[C@@H]2CN[C@H]1OC2
Product: Cl/N=C/C1CNCOC1
Reaction energy: 2 kcal/mol

Reactant: ClN[C@@H]1[C@@H]2CN[C@H]1OC2
Product: C/N=C\OC/C=C/NCl
Reaction energy: 21 kcal/mol

Reactant: C=NCCC#CCCS
Product: C=C=C(CCS)CN=C
Reaction energy: 3 kcal/mol

Reactant: C=NCCC#CCCS
Product: C=C=CCCN=C.C=S
Reaction energy: 31 kcal/mol

Reactant: C=NCCC#CCCS
Product: C=[N+]1CCC2SCC[C-]21
Reaction energy: -13 kcal/mol

Reactant: C=NCCC#CCCS
Product: SCCC1=C=CCNC1
Reaction energy: 11 kcal/mol

Reactant: C=NCCC#CCCS
Product: C=NCC/C=C1\CCS1
Reaction energy: -13 kcal/mol

Reactant: C=NCCC#CCCS
Product: C=NC1C/C1=C\CCS
Reaction energy: 8 kcal/mol

Reactant: C=NCCC#CCCS
Product: SCCC1=CCC=NC1
Reaction energy: -34 kcal/mol

Reactant: CC1CCC=C(CP)N1C
Product: C=C/C(CP)=N/C.C=CC
Reaction energy: 38 kcal/mol

Reactant: CC1CCC=C(CP)N1C
Product: C=CCCC/C(CP)=N/C
Reaction energy: 16 kcal/mol

Reactant: CC1CCC=C(CP)N1C
Product: C=CCC/C=C(/CP)NC
Reaction energy: 20 kcal/mol

Reactant: CC1CCC=C(CP)N1C
Product: C/C=C/CC/C(CP)=N/C
Reaction energy: 14 kcal/mol